Isomers by computed energy, kcal/mol (electronic energies, gas phase; best shapes found)

| isomer | energy |
|---|---|
| C=C(C)C(F)CC#N | 0.0 |
| C=C=NC(C)(F)C=C | 25.6 ± 0.6 |
| C#C/N=C(\C)CCF | 36.4 ± 0.6 |
| C=C=N[C@@]1(C)C[C@H]1F | 40.1 ± 0.6 |
| C#CN[C@@]1(C)C[C@H]1F | 54.9 ± 0.6 |

| isomer | energy |
|---|---|
| CC1(S)COCN1N | 0.0 |
| C[C@@H]1[C@H](S)OCN1N | 1.2 ± 0.6 |
| CC(=S)COCNN | 12.7 ± 0.6 |
| CC1([S-])COC[NH+]1N | 15.8 ± 0.6 |
| C=C(S)COCNN | 17.6 ± 0.6 |

| isomer | energy |
|---|---|
| C=C1CCC(=S)C1(Cl)Cl | 0.0 |
| CCC(=S)C(Cl)=C=CCl | 26.2 ± 0.6 |
| C#CC(Cl)(Cl)C(=S)CC | 36.6 ± 0.6 |
| C#CC(Cl)(Cl)/C(S)=C\C | 41.7 ± 0.6 |
| CCC1(Cl)SC=C=C1Cl | 50.1 ± 2.1 |

| isomer | energy |
|---|---|
| C=CP(C)Cl | 0.0 |
| CC1CP1Cl | 0.2 ± 0.3 |
| C/P=C(/C)Cl | 16.7 ± 0.3 |
| CP1CC1Cl | 19.6 ± 0.3 |
| C/P=C/CCl | 20.4 ± 0.3 |
| C=PCCCl | 22.8 ± 0.3 |

| isomer | energy |
|---|---|
| CS[C@@]1(C=O)C[C@@H](C)CO1 | 0.0 |
| CS/C(=C/O)CC(C)C=O | 6.0 ± 0.7 |
| C=C(C)CC(O)(C=O)SC | 7.9 ± 0.7 |
| COCC(C)CC(=S)C=O | 16.1 ± 0.7 |

| isomer | energy |
|---|---|
| CCC(C)C=C=C(C)C=O | 0.0 |
| CCC(C)C#C/C(C)=C\O | 5.1 ± 0.4 |
| CCC1CC1=C=C(C)CO | 31.2 ± 0.4 |

| isomer | energy |
|---|---|
| CCC1CNC(C)(C)N1 | 0.0 |
| CC1CNC(C)(C)NC1 | 1.8 ± 0.6 |
| C=NC(C)(C)NCCC | 16.5 ± 0.6 |

| isomer | energy |
|---|---|
| CC(=O)CC(O)CCl | 0.0 |
| C/C(O)=C/C(O)CCl | 11.1 ± 0.6 |
| C=C(O)CC(O)CCl | 13.0 ± 0.6 |
| C/C(O)=C\C(O)CCl | 13.7 ± 0.6 |
| C[C@@]1(O)C[C@H](CCl)O1 | 14.2 ± 0.6 |
| C[C@@]1(O)C[C@@H](CCl)O1 | 14.8 ± 0.6 |

| isomer | energy |
|---|---|
| C=CC1=CC(C)CO1 | 0.0 |
| C=CCCC(=O)C=C | 2.6 ± 0.3 |
| C=C1COC(=C)C1C | 3.0 ± 0.3 |
| C=C1OC[C@@H]2CC[C@H]12 | 7.1 ± 0.3 |
| C=CCOC(=C)C=C | 20.9 ± 0.3 |
| C=C/C=[O+]/[C-](C)C=C | 49.8 ± 2.0 |

| isomer | energy |
|---|---|
| C#C[SiH2]C(C=C)[SiH2]Cl | 0.0 |
| C#C[SiH2]C([SiH3])(Cl)C=C | 39.9 ± 0.6 |
| [SiH3]C1(Cl)CCC=C=[SiH]1 | 64.8 ± 0.6 |
| [SiH2]=C=CC/C=C(/[SiH3])Cl | 65.3 ± 0.6 |